Calculated reactions, lowest barriers found (electronic energies, gas phase; products apart)

Start: C=CC1(C)C=CC(C)=C1
- C=CC1C=C(C)C=C1C: energy change -11 ± 2 kJ/mol, barrier 129 ± 2 kJ/mol  ([1,5] shift of a group)
- C=CC1=CC(C)=CC1C: energy change -26 ± 2 kJ/mol, barrier 177 ± 2 kJ/mol  ([1,5] shift of a group)
- CC1=C[C@@H]2[C@@H]3C[C@H]1[C@]23C: energy change 70 ± 2 kJ/mol, barrier 204 ± 2 kJ/mol
- C=C[C@@]12CC=C(C)[C@@H]1C2: energy change 33 ± 2 kJ/mol, barrier 307 ± 2 kJ/mol
- C=C1[C@@H]2C=C(C)C[C@]12C: energy change 73 ± 2 kJ/mol, barrier 321 ± 2 kJ/mol

Start: C[C@@H]1C[C@@]1(/N=C\O)C(F)=C=O
- C[C@@H]1C[C@]12N=COC(=O)[C@@H]2F: energy change -161 ± 3 kJ/mol, barrier 149 ± 3 kJ/mol
- C[C@@H]1C[C@]12N=CO[C@H]2F.[C-]#[O+]: energy change -131 ± 3 kJ/mol, barrier 190 ± 3 kJ/mol  (loss of carbon monoxide)
- C=CC/C(=N/CO)C(F)=C=O: energy change 13 ± 3 kJ/mol, barrier 236 ± 3 kJ/mol

Start: CNC(F)=C=C=O
- C/N=C(\F)C=C=O: energy change -39 ± 2 kJ/mol, barrier 184 ± 2 kJ/mol  ([1,3] hydrogen shift)
- CN=C=C=C=O.F: energy change 52 ± 2 kJ/mol, barrier 198 ± 2 kJ/mol  (loss of hydrogen fluoride)
- CC(=C=O)C(=N)F: energy change -73 ± 2 kJ/mol, barrier 305 ± 2 kJ/mol  ([1,3] shift of a group)

Start: C=C(N)N(Cl)C(=O)OC(C)=O
- CC(=O)OC(=O)/N=C(\N)CCl: energy change -190 ± 3 kJ/mol, barrier 151 ± 9 kJ/mol  ([1,3] shift of a group)
- CC(=O)OC1(Cl)N=C(N)CO1: energy change -135 ± 3 kJ/mol, barrier 171 ± 9 kJ/mol
- C=C=N.CC(=O)OC(=O)NCl: energy change 113 ± 3 kJ/mol, barrier 219 ± 3 kJ/mol
- C=C1NC(O)(OC(C)=O)N1Cl: energy change 65 ± 3 kJ/mol, barrier 241 ± 3 kJ/mol
- CC(=N)N(Cl)C(=O)OC(C)=O: energy change -28 ± 3 kJ/mol, barrier 253 ± 3 kJ/mol  ([1,3] hydrogen shift)
- CC1OCC(=N)N(Cl)C(=O)O1: energy change 38 ± 3 kJ/mol, barrier 304 ± 3 kJ/mol